Loss of formic acid, calculated (gas phase, electronic energies; products apart; closed-shell steps only)

barrier, reaction energy in kcal/mol
O=COC(=O)CN(C=O)CS>>O=CN1CSC(=O)C1.O=CO  27 ± 1  -3 ± 1
CC=C=C(B(C)OC)C(O)O>>CCC#CB(C)OC.O=CO  38 ± 1  -2 ± 1
O=COC(=O)CN(C=O)CS>>O=C=CN(C=O)CS.O=CO  41 ± 1  28 ± 1
OC/C=N\OCO>>N=CCO.O=CO  56 ± 2  -36 ± 1
CC(C)(O)C(=O)OCO>>CC(C)(O)C=O.O=CO  64 ± 1  14 ± 1
CC(O)CC=O>>C=CC.O=CO  64 ± 1  8 ± 1